Lowest calculated barriers found (gas phase, electronic energies; reactants and products apart; closed-shell steps only)

Reactant: C/N=C/[C@H](OC)[C@@H](O)NC
Product: C/N=C/C(C=O)OC.CN
Barrier: 1.79 ± 0.03 eV
Reaction energy: 0.81 ± 0.03 eV

Reactant: C/N=C/[C@H](OC)[C@@H](O)NC
Product: C/N=C/C(/C=N/C)OC.O
Barrier: 2.81 ± 0.03 eV
Reaction energy: 0.57 ± 0.03 eV

Reactant: C/N=C/[C@H](OC)[C@@H](O)NC
Product: CN=C=CC(O)NC.CO
Barrier: 3.50 ± 0.03 eV
Reaction energy: 1.09 ± 0.03 eV

Reactant: C/N=C/[C@H](OC)[C@@H](O)NC
Product: C/N=C/C=C(/O)NC.CO
Barrier: 3.58 ± 0.03 eV
Reaction energy: 0.04 ± 0.03 eV

---

Reactant: CC(OO)OC=O
Product: C=COO.O=CO
Barrier: 1.83 ± 0.01 eV
Reaction energy: 0.98 ± 0.01 eV

Reactant: CC(OO)OC=O
Product: CC=O.O=COO
Barrier: 2.29 ± 0.01 eV
Reaction energy: 0.62 ± 0.01 eV

Reactant: CC(OO)OC=O
Product: CC(O)OOC=O
Barrier: 2.86 ± 0.01 eV
Reaction energy: 0.04 ± 0.01 eV

---

Reactant: C=CCN.CNC
Product: CN(C)CCCN
Barrier: 1.90 ± 0.02 eV
Reaction energy: -0.88 ± 0.02 eV

Reactant: C=CCN.CNC
Product: CC(CN)N(C)C
Barrier: 1.98 ± 0.02 eV
Reaction energy: -0.93 ± 0.02 eV

Reactant: C=CCN.CNC
Product: CNCC(C)CN
Barrier: 3.22 ± 0.03 eV
Reaction energy: -1.16 ± 0.02 eV

Reactant: C=CCN.CNC
Product: C=CCN(C)C.N
Barrier: 3.46 ± 0.09 eV
Reaction energy: -0.29 ± 0.02 eV

---

Reactant: COc1ccc(CN)cc1.O=[O+][O-]
Product: COC1=C[C@H]2OOO[C@@]2(CN)C=C1
Barrier: 0.33 ± 0.04 eV
Reaction energy: -1.26 ± 0.04 eV

Reactant: COc1ccc(CN)cc1.O=[O+][O-]
Product: CO[C@]12C=CC(CN)=C[C@H]1OOO2
Barrier: 0.40 ± 0.04 eV
Reaction energy: -1.25 ± 0.04 eV

Reactant: COc1ccc(CN)cc1.O=[O+][O-]
Product: COc1ccc(CN)c(OOO)c1
Barrier: 1.39 ± 0.10 eV
Reaction energy: -2.21 ± 0.04 eV

---

Reactant: CS.NCC1CO1
Product: CSC(CN)CO
Barrier: 2.13 ± 0.02 eV
Reaction energy: -1.48 ± 0.02 eV

Reactant: CS.NCC1CO1
Product: CNCC1CO1.S
Barrier: 3.08 ± 0.02 eV
Reaction energy: 0.15 ± 0.02 eV

---

Reactant: C[BH-](O)C(=[NH2+])CO
Product: C[BH-]1OC1([NH3+])CO
Barrier: 2.21 ± 0.02 eV
Reaction energy: 1.19 ± 0.02 eV

Reactant: C[BH-](O)C(=[NH2+])CO
Product: CBO.NC1CO1
Barrier: 2.72 ± 0.02 eV
Reaction energy: 0.62 ± 0.02 eV

---

Reactant: C=[N+](C)[O-].CCCN
Product: CCCNCN(C)O
Barrier: 0.96 ± 0.02 eV
Reaction energy: -0.78 ± 0.02 eV

Reactant: C=[N+](C)[O-].CCCN
Product: CCCN.[CH]N(C)O
Barrier: 1.11 ± 0.03 eV
Reaction energy: 1.25 ± 0.02 eV

Reactant: C=[N+](C)[O-].CCCN
Product: C=[N+]([CH2-])O.CCCN
Barrier: 1.40 ± 0.02 eV
Reaction energy: 1.45 ± 0.02 eV

Reactant: C=[N+](C)[O-].CCCN
Product: CCC(N)CN(C)O
Barrier: 2.03 ± 0.02 eV
Reaction energy: -0.93 ± 0.02 eV

Reactant: C=[N+](C)[O-].CCCN
Product: CN(O)CCCCN
Barrier: 2.06 ± 0.02 eV
Reaction energy: -0.86 ± 0.02 eV

---

Reactant: C=[N+](C)[O-].O=C/C=C\S
Product: CN1C[C@H](C=O)[C@H](S)O1
Barrier: 0.66 ± 0.03 eV
Reaction energy: -1.10 ± 0.03 eV

Reactant: C=[N+](C)[O-].O=C/C=C\S
Product: C=[N+]([O-])CC(O)/C=C\S
Barrier: 1.16 ± 0.03 eV
Reaction energy: -0.60 ± 0.03 eV

Reactant: C=[N+](C)[O-].O=C/C=C\S
Product: C=NC.O=C/C=C\OS
Barrier: 2.51 ± 0.03 eV
Reaction energy: -0.33 ± 0.03 eV

Reactant: C=[N+](C)[O-].O=C/C=C\S
Product: C=NO.CS/C=C\C=O
Barrier: 2.62 ± 0.03 eV
Reaction energy: -0.40 ± 0.03 eV